Easiest reactions found, calculated (gas phase, no zero-point energy; products apart; closed-shell steps only; ±0.6 kcal/mol)

{
 "reactant": "CCOCC(N)/C=C\\N",
 "reactions_kcal_mol": [
  {
   "product": "C=CN.CCOCC=N",
   "barrier": 71,
   "reaction_energy": 21
  },
  {
   "product": "CCOC.N=C/C=C\\N",
   "barrier": 101,
   "reaction_energy": 11
  }
 ]
}

{
 "reactant": "COC(OC=N)PO",
 "reactions_kcal_mol": [
  {
   "product": "CO[C@H]1O[C@@H](N)OP1",
   "barrier": 41,
   "reaction_energy": -6
  },
  {
   "product": "CO/C=P/O.N=CO",
   "barrier": 53,
   "reaction_energy": 13
  },
  {
   "product": "COC(O)POC=N",
   "barrier": 62,
   "reaction_energy": 2
  },
  {
   "product": "COC=N.O=CPO",
   "barrier": 62,
   "reaction_energy": 8
  },
  {
   "product": "C#N.COC(O)PO",
   "barrier": 67,
   "reaction_energy": 11,
   "type": "loss of hydrogen cyanide"
  },
  {
   "product": "COC(O)PO.[C-]#[NH+]",
   "barrier": 70,
   "reaction_energy": 26
  },
  {
   "product": "N[C@H]1CO[C@@H](PO)O1",
   "barrier": 97,
   "reaction_energy": -7
  }
 ]
}